[R]CN=C with hydrogen cyanide (addition): calculated barriers for 7 substituents R (electronic energies, gas phase; relative to separate molecules; lowest routes found; from a machine-learned potential)

R = dimethylphosphino: C#N.C=NCP(C)C → CP(C)/C=N/CC=N

barrier, kcal/mol
C#N.C=NCc1ccccc1 → N=CC/N=C/c1ccccc1: 33.0 ± 0.8
C#N.C=NCC(C)(C)C → CC(C)(C)/C=N/CC=N: 34.1 ± 0.6
C#N.C=NCCC → CC/C=N/CC=N: 34.5 ± 0.5
C#N.C=NC → C=NCC=N: 35.7 ± 0.4
C#N.C=NCSC → CS/C=N/CC=N: 36.1 ± 0.5
C#N.C=NCP(C)C → CP(C)/C=N/CC=N: 36.1 ± 0.6
C#N.C=NCCF → N=CC/N=C/CF: 37.5 ± 0.5